Calculated reactions (gas phase, electronic energies; relative to separate molecules; from a machine-learned potential)

reaction, barrier (kcal/mol)
C=CC(=C)OC.N#COc1ccccc1>>C=C[C@]1(OC)C[C@@H]2C=C[C@@]1(OC#N)C=C2  41.0 ± 1.2
Br.CC(=O)C#N>>CC(O)(Br)C#N  27.3 ± 0.4
Br.CC(=O)C#N>>CC1(O)N=C1Br  33.8 ± 0.5
Br.CC(=O)C#N>>CC(=O)C(=N)Br  35.1 ± 0.4
Br.CC(=O)C#N>>CC(O)=C=NBr  40.5 ± 2.0
Br.CC(=O)C#N>>CC(=C=N)OBr  58.2 ± 2.0